Loss of hydrogen, calculated (gas phase, electronic energies; products apart; closed-shell steps only)

(reaction energy, barrier; kJ/mol)
CCC(N)(CC)O[SiH3]>>CCC1(N)CC[SiH2]O1.[H][H]  51 ± 2  301 ± 2
CCC(C)/C(O)=C(/O)S>>CCC(C)C(=O)C(=O)S.[H][H]  54 ± 3  316 ± 3
O=C(F)/C(F)=N\OCO>>O=CO/N=C(/F)C(=O)F.[H][H]  82 ± 3  384 ± 3
NC1=CC(O)CC1>>N=C1C=C(O)CC1.[H][H]  100 ± 2  382 ± 2
CC/C(N)=C(\N)CC>>C/C=C(/N)C(=N)CC.[H][H]  122 ± 2  275 ± 2
CCC1=C(P)C1>>CCC1=CC1=P.[H][H]  129 ± 2  263 ± 2
[BH3-][OH+]CCF>>BOCCF.[H][H]  -54 ± 2  111 ± 1
COCNC(=O)NC(C)C>>CO/C=N/C(=O)NC(C)C.[H][H]  97 ± 3  410 ± 3
C=C(CS)C(C)OC>>C=C(C=S)C(C)OC.[H][H]  125 ± 2  378 ± 2
N/C=C1\CCN1P>>N=CC1=CCN1P.[H][H]  154 ± 2  296 ± 2
OCC1=C([SiH3])COCC1>>C1CC2=C(CO1)[SiH2]OC2.[H][H]  -60 ± 3  154 ± 3
NC1=C(O)C1N>>NC1=C(N)C1=O.[H][H]  12 ± 2  265 ± 2